Loss of hydrogen cyanide, calculated (gas phase, no zero-point energy; products apart; closed-shell steps only; ±0.6 kcal/mol)

(barrier, reaction energy; kcal/mol)
CC(Br)CCCOC=N | C#N.CC(Br)CCCO | 69 | 16
N#CCCOC(=O)O | C#N.C=COC(=O)O | 110 | 30
CC(=C=CO)C=N | C#N.CC#CCO | 48 | 15
C=NNC(Cl)C(=O)F | C#N.NC(Cl)C(=O)F | 68 | -15
C=NN(SCF)/C(F)=C/CC | C#N.CCC/C(F)=N/SCF | 30 | -27
C=NC1C=CS1 | C#N.C1=CSC1 | 53 | 4
C=NN(C)/C(=C\C)OC(C)N | C#N.CC/C(=N/C)OC(C)N | 34 | -20
N=CSC1CC1 | C#N.SC1CC1 | 63 | 12
CC(C)(CSS)O/C=N/C=N | C#N.CC(C)(CSS)OC=N | 67 | 10
C=NCC(=C)/C(C)=N/C | C#N.C=C(C)/C(C)=N/C | 45 | 0